Lowest calculated barriers found (gas phase, electronic energies; products apart, ions in contact; closed-shell steps only)

Start: C/C([O-])=C/C(C)C
  [CH2-]/C(O)=C/C(C)C   barrier 2.16 ± 0.01 eV   energy change +1.39 ± 0.01 eV

---

Start: O[C@@H]1C[Si@H]1OC#CF
  C=CO.FC#C[O+]=[SiH-]   barrier 1.89 ± 0.09 eV   energy change +1.10 ± 0.02 eV
  C[SiH](C=O)OC#CF   barrier 3.05 ± 0.02 eV   energy change -1.27 ± 0.02 eV

---

Start: C/C(=C\N)CCC(N)=O
  C[C@@H]1CCC(=N)O[C@H]1N   barrier 2.20 ± 0.03 eV   energy change +0.11 ± 0.03 eV
  C[C@@H]1CCC(=O)N[C@H]1N   barrier 2.32 ± 0.03 eV   energy change -0.63 ± 0.03 eV
  CC/C(C)=C/N.N=C=O   barrier 3.74 ± 0.03 eV   energy change +0.68 ± 0.03 eV

---

Start: CCCC1(Cl)CN1
  CCCC1=NC1.Cl   barrier 1.78 ± 0.02 eV   energy change +0.97 ± 0.02 eV
  CCC/C(Cl)=N/C   barrier 2.67 ± 0.02 eV   energy change -0.71 ± 0.02 eV
  CCCC1(Cl)[CH-][NH2+]1   barrier 2.89 ± 0.02 eV   energy change +2.14 ± 0.02 eV
  CCCC1=C[NH2+]1.[Cl-]   barrier 2.94 ± 0.02 eV   energy change +1.80 ± 0.02 eV

---

Start: C[C@@]1(CF)CCO[C@@H]1OCCl
  CC(C=O)(CF)CCOCCl   barrier 3.51 ± 0.03 eV   energy change +0.35 ± 0.03 eV
  CCC(C)(C=O)CF.O=CCl   barrier 3.69 ± 0.03 eV   energy change +0.37 ± 0.03 eV
  CC(CF)(CC=O)COCCl   barrier 3.85 ± 0.03 eV   energy change +0.36 ± 0.03 eV
  C=C[C@@](C)(CF)[C@H](O)OCCl   barrier 3.87 ± 0.03 eV   energy change +0.50 ± 0.03 eV
  CCC(C)(CF)C(=O)OCCl   barrier 4.00 ± 0.09 eV   energy change -0.63 ± 0.03 eV

---

Start: FC(F)(F)C[F+][Al-]([Cl])([Cl])[Cl]
  FC(F)(F)C[Cl+][Al-]([F])([Cl])[Cl]   barrier 2.00 ± 0.03 eV   energy change -0.41 ± 0.03 eV
  F[CH](C(F)(F)F)[Al-]([Cl])([Cl])[ClH+]   barrier 2.81 ± 0.03 eV   energy change +1.99 ± 0.03 eV